Calculated reactions, lowest barriers found (gas phase, electronic energies; reactants and products apart; closed-shell steps only)

CS[C@H](C)[C@@H](C)[C@@H](C)N

| product | barrier (kcal/mol) | reaction energy (kcal/mol) | kind |
|---|---|---|---|
| C=C[C@H](C)[C@@H](C)SC.N | 72 ± 1 | 16 ± 1 | loss of ammonia |
| C/C=C(/C)C(C)SC.N | 74 ± 1 | 11 ± 1 | loss of ammonia |
| C.CS[C@H](C)[C@@H](C)C=N | 86 ± 2 | 15 ± 1 | loss of methane |
| C=CN.CCC(C)SC | 102 ± 1 | 20 ± 1 |  |


COC(C)(C)/C(C)=C(\O)F

| product | barrier (kcal/mol) | reaction energy (kcal/mol) | kind |
|---|---|---|---|
| CC(C)=C(C)C(=O)F.CO | 20 ± 1 | -2 ± 1 | loss of methanol |
| COC(C)(C)C(C)=C=O.F | 51 ± 1 | 12 ± 1 | loss of hydrogen fluoride |
| C=O.CC(C)=C(C)C(O)F | 55 ± 1 | 15 ± 1 | loss of formaldehyde |
| C.CO/C(C)=C(\C)C(=O)F | 59 ± 1 | -3 ± 1 | loss of methane |
| COC(C)(C)C(C)C(=O)F | 66 ± 1 | -18 ± 1 | [1,3] hydrogen shift |
| C=C(C)/C(C)=C(\O)F.CO | 71 ± 1 | 20 ± 1 | loss of methanol |


C=C(SC)C(=C=S)CN

| product | barrier (kcal/mol) | reaction energy (kcal/mol) | kind |
|---|---|---|---|
| CSC1=C(CN)C(=S)C1 | 24 ± 1 | -8 ± 1 | ring closure (ring of 4) |
| C=N.CSC(C)=C=C=S | 49 ± 1 | 27 ± 1 |  |
| CS/C(C)=C1\C(=S)C1N | 60 ± 2 | 13 ± 1 |  |


C#CC(=C)C=O

| product | barrier (kcal/mol) | reaction energy (kcal/mol) | kind |
|---|---|---|---|
| C1=COC2CC=12 | 69 ± 1 | 68 ± 1 |  |
| C#CC=C.[C-]#[O+] | 84 ± 1 | 2 ± 1 | loss of carbon monoxide |
| C=C1C=C1C=O | 103 ± 1 | 25 ± 1 |  |


CC[C@H]1CN[C@@]1(O)F

| product | barrier (kcal/mol) | reaction energy (kcal/mol) | kind |
|---|---|---|---|
| CCC1CNC1=O.F | 24 ± 1 | -4 ± 1 | loss of hydrogen fluoride |
| CCC(CN)C(=O)F | 37 ± 1 | -19 ± 1 |  |
| CCC1CN=C1F.O | 64 ± 1 | 19 ± 1 | loss of water |
| CCCCNC(=O)F | 75 ± 1 | -29 ± 1 |  |


CNN=C=C=N.NC(N)=C1CN1

| product | barrier (kcal/mol) | reaction energy (kcal/mol) | kind |
|---|---|---|---|
| C[NH2+][N-]C(=C=N)C1(C(=N)N)CN1 | 1 ± 1 | -26 ± 1 | addition |
| CN/N=C(\C#N)C1(C(N)N)CN1 | 13 ± 1 | -78 ± 1 | addition |
| CNNC(=C=N)C(N)(N)C1=NC1 | 16 ± 1 | -30 ± 1 | addition |